Loss of ethylene, calculated (electronic energies, gas phase; products apart; closed-shell steps only; from a machine-learned potential, ±0.03 eV)

(barrier, reaction energy; eV)
- CCOC(=S)C(C)(F)CF → C=C.CC(F)(CF)C(O)=S: 2.81, 0.84
- CCOC(C)(N)CCPO → C=C.CC(N)(O)CCPO: 3.15, 0.80
- CCN(CF)C(S)C=O → C=C.O=CC(S)NCF: 3.44, 0.73
- CCC([SiH3])(NC)/C(C)=N/O → C=C.CN/C([SiH3])=C(/C)NO: 2.75, 1.56
- C=CSCCBr → C=C.S=CCBr: 2.61, 1.15
- CCNC(=O)C(N)Br → C=C.N=C(O)C(N)Br: 2.90, 1.73
- CCN(C)[C@@]1(C)O[C@@H](C)CS1 → C=C.CN[C@@]1(C)O[C@@H](C)CS1: 3.05, 0.91
- [N-]=[N+]=NCCB(O)O → C=C.[N-]=[N+]=NB(O)O: 1.71, -0.02
- CCOC(=S)C(C)(F)CF → C=C.CC(F)(CF)C(=O)S: 2.05, 0.65
- CC(C)(C)NCC[SiH3] → C=C.CC(C)(C)N[SiH3]: 2.05, 0.32
- C=CO/C(C)=C(/S)C=O → C=C.CC(=O)C(S)=C=O: 2.69, 0.32
- CCOC(=O)[BH2-]/[N+](N)=C(\O)CF → C=C.N/[N+]([BH2-]C(=O)O)=C(/O)CF: 3.02, 0.89